Calculated relative energies of isomers, kcal/mol (electronic energies, gas phase; best shapes found; ±0.6 kcal/mol)

| isomer | energy |
|---|---|
| BOC(N)CCC | 0 |
| [BH3-]OC(=[NH2+])CCC | 12 |
| [BH3-][O+]1CCCC1N | 34 |
| [BH3-][OH+]C1(N)CCC1 | 47 |
| [BH3-][OH+]/C(N)=C\CC | 48 |

| isomer | energy |
|---|---|
| CO[C@H]1COC(=O)[C@H]1P(C)C | 0 |
| COC1C=C(OP(C)C)OC1 | 16 |
| COC(CO)C(=C=O)P(C)C | 26 |
| CO[C@@H](C=O)[C@@H](C=O)P(C)C | 27 |

| isomer | energy |
|---|---|
| C=NP1C=NO[C@H](OC)[C@@H]1O | 0 |
| C=N/P=C/C(OC)ONC=O | 6 |
| C=NP1[C@H]2NO[C@H](OC)[C@@H]1O2 | 15 |

| isomer | energy |
|---|---|
| CC1=C(C=O)CC(C)O1 | 0 |
| CC/C=C(/C=O)C(C)=O | 7 |
| C/C=C\C(=C/O)C(C)=O | 10 |
| C/C=C\C(C=O)C(C)=O | 13 |
| C=CCC(C=O)C(C)=O | 13 |
| C[C@H]1CC2=CO[C@@]2(C)O1 | 43 |
| C=C1[OH+]C(C)C/C1=C/[O-] | 71 |

| isomer | energy |
|---|---|
| O/C(F)=C1/CCCS1 | 0 |
| O[C@H]1CCS[C][C@H]1F | 45 |
| FC1[C]SCCCO1 | 56 |
| OCCCSC#CF | 57 |

| isomer | energy |
|---|---|
| C[C@]1(F)CCCO[C@]1(C)P | 0 |
| C[C@@H](P)[C@@](C)(F)CCC=O | 2 |
| CC(=P)C(C)(F)CCCO | 12 |
| C=C(P)C(C)(F)CCCO | 13 |
| C=CC[C@](C)(F)[C@](C)(O)P | 13 |
| CC(=P)OCCCC(C)F | 17 |